Calculated reactions (gas phase, electronic energies; relative to separate molecules; closed-shell steps only; from a machine-learned potential)

From O=[N+]([O-])O.Sc1ccccc1
→ O=[N+](O)O.[S-]c1ccccc1: barrier 43.7 ± 2.2 kcal/mol
→ O=[N+]([O-])OC1CC=CC=C1S: barrier 44.5 ± 0.8 kcal/mol
→ ON1O[C@@H]2C=CC=C(S)[C@@H]2O1: barrier 45.5 ± 0.8 kcal/mol
→ ON1O[C@H]2C=C(S)C=C[C@H]2O1: barrier 45.7 ± 0.8 kcal/mol
→ ON1O[C@@H]2C=CC=C[C@]2(S)O1: barrier 49.6 ± 0.8 kcal/mol


From O=[N+]([O-])O.c1ccc(-c2ccco2)cc1
→ ON1O[C@@H]2C=CO[C@]2(c2ccccc2)O1: barrier 38.8 ± 1.1 kcal/mol
→ ON1O[C@@H]2C=CC=C(c3ccco3)[C@@H]2O1: barrier 45.3 ± 1.1 kcal/mol


From C=[N+](C)[O-].OCCc1ccccc1
→ CN(O)Cc1cccc(CCO)c1: barrier 38.1 ± 0.9 kcal/mol


From C=[N+](C)[O-].CN(C)c1ccccc1
→ CN1C[C@@H]2C=CC(N(C)C)=C[C@@H]2O1: barrier 27.4 ± 1.1 kcal/mol
→ CN(O)Cc1cccc(N(C)C)c1: barrier 35.9 ± 0.9 kcal/mol
→ CN(O)CCN(C)c1ccccc1: barrier 39.9 ± 0.9 kcal/mol
→ C/N=C1\C=CC=CC1CN(C)OC: barrier 64.7 ± 0.9 kcal/mol


From C#CCc1ccccc1.C=[N+](C)[O-]
→ C#CCC1=C[C@@H]2CN(C)O[C@@H]2C=C1: barrier 26.9 ± 0.9 kcal/mol
→ C#CCC1=C[C@@H]2ON(C)C[C@@H]2C=C1: barrier 27.7 ± 1.0 kcal/mol
→ C#CC=C1C=CC(CN(C)O)C=C1: barrier 35.6 ± 1.0 kcal/mol


From C=[N+](C)[O-].NC(=O)c1ccccc1
→ CN(O)COC(=N)c1ccccc1: barrier 6.8 ± 0.9 kcal/mol
→ CN1C[C@@H]2C=C(C(N)=O)C=C[C@@H]2O1: barrier 26.5 ± 0.9 kcal/mol
→ CN(O)Cc1cccc(C(N)=O)c1: barrier 35.8 ± 0.9 kcal/mol
→ C=NC.NOC(=O)c1ccccc1: barrier 64.3 ± 0.9 kcal/mol